Computed activation energies (gas phase, electronic energies; relative to separate molecules; machine-learned potential, ±0.8 kcal/mol)

reactant: NC1(N=O)C=N1.O=CC1(F)NS1
product: O=N[C@]1(N[C@H](O)[C@@]2(F)NS2)C=N1
barrier: 29 kcal/mol


reactant: CC(=O)NCC(CO)P(C)C
product: CC(=O)OCC(CN)P(C)C
barrier: 51 kcal/mol

reactant: CC(=O)NCC(CO)P(C)C
product: C=C(CO)P(C)C.CC(=N)O
barrier: 58 kcal/mol

reactant: CC(=O)NCC(CO)P(C)C
product: C=C(CNC(C)=O)P(C)C.O
barrier: 70 kcal/mol

reactant: CC(=O)NCC(CO)P(C)C
product: C.CP(C)C(CO)CN=C=O
barrier: 87 kcal/mol

reactant: CC(=O)NCC(CO)P(C)C
product: C=O.CC(=O)NCCP(C)C
barrier: 89 kcal/mol

reactant: CC(=O)NCC(CO)P(C)C
product: C=NC(C)=O.CP(C)CCO
barrier: 95 kcal/mol